Computed reactions, easiest found (gas phase, electronic energies; products apart)

reaction, barrier, reaction energy (kcal/mol)
NSC1=CP1Cl>>NSC1=PC1Cl  42.8 ± 0.5  17.9 ± 0.4
NSC1=CP1Cl>>NP(Cl)C=C=S  45.4 ± 0.4  -27.5 ± 0.4
NSC1=CP1Cl>>NS[C]/C=P/Cl  50.2 ± 2.1  27.8 ± 0.4
NSC1=CP1Cl>>NS[C]/C=P\Cl  50.8 ± 2.1  24.7 ± 0.4
NSC1=CP1Cl>>N=[S+]/[C-]=C\PCl  62.6 ± 0.4  36.8 ± 0.4
NSC1=CP1Cl>>ClP1C=C1.N=S  88.5 ± 2.0  46.9 ± 2.0